Calculated reaction energies (gas phase, no zero-point energy; products apart; from a machine-learned potential, ±0.018 eV)

reactant: CC(C)[C@@H](C)[C@@H](C)OC=O
product: C=CC(C)C(C)C.O=CO
reaction energy: 0.77 eV

reactant: CC(C)[C@@H](C)[C@@H](C)OC=O
product: C/C=C(/C)C(C)C.O=CO
reaction energy: 0.77 eV

reactant: CC(C)[C@@H](C)[C@@H](C)OC=O
product: CC(C)[C@@H](C)[C@@H](C)O.[C-]#[O+]
reaction energy: 0.59 eV

reactant: CC(C)[C@@H](C)[C@@H](C)OC=O
product: CCC(C)C(C)C.O=C=O
reaction energy: -0.68 eV

reactant: CC(C)[C@@H](C)[C@@H](C)OC=O
product: C[C@H]1O[C@H](O)C(C)(C)[C@H]1C
reaction energy: 0.10 eV

reactant: CC(C)[C@@H](C)[C@@H](C)OC=O
product: CC(C)C(C)C=O.CC=O
reaction energy: 1.10 eV

---

reactant: CCOC1=C(F)OCC1C
product: C=C.C[C@@H]1CO[C@@H](F)C1=O
reaction energy: -0.01 eV

reactant: CCOC1=C(F)OCC1C
product: C=C.C[C@@H]1CO[C@H](F)C1=O
reaction energy: -0.02 eV

reactant: CCOC1=C(F)OCC1C
product: CCOC1=C(F)[OH+]C[C-]1C
reaction energy: 2.85 eV